Calculated reactions (gas phase, no zero-point energy; relative to separate molecules; machine-learned potential, ±0.03 eV)

# N/C(O)=C/CS.O=c1o[nH]nc1Cl

| product | barrier (eV) |
|---|---|
| N=C(O)[C@H](CS)[C@]1(O)ONN=C1Cl | 1.38 |


# N=CSC(S)O/C(N)=C/[SiH3]

| product | barrier (eV) |
|---|---|
| N=CSC=S.NC(=O)C[SiH3] | 0.98 |
| N/C(=C\[SiH3])OC=S.NC=S | 1.42 |
| N/C(O)=C\[SiH3].N=CSC=S | 1.75 |
| N/C(=C\[SiH3])OC=S.N=CS | 1.91 |


# C[C@H]1CC[C@](O)(Cl)[C@H]1F

| product | barrier (eV) |
|---|---|
| C[C@H]1CCC(=O)[C@H]1F.Cl | 1.40 |
| C[C@H]1CC=C(O)[C@H]1F.Cl | 1.78 |
| CC1CCC(O)=C1F.Cl | 1.93 |
| CC[C@H](C)[C@H](F)C(=O)Cl | 3.61 |
| C[C@H]1[C@@H]2C[C@](O)(Cl)[C@H]12.F | 4.20 |


# CC(=C/S)/C(C)=N/S

| product | barrier (eV) |
|---|---|
| C/C(C=S)=C(\C)NS | 0.18 |
| C.CC(=C=NS)C=S | 3.09 |